Lowest calculated barriers found (electronic energies, gas phase; products apart; closed-shell steps only; from a machine-learned potential, ±0.5 kcal/mol)

reactant: FC(F)(F)c1ccc(C2C=COC2)cc1
product: O=C[C@H]1C[C@H]1c1ccc(C(F)(F)F)cc1
barrier: 58 kcal/mol
reaction energy: 5 kcal/mol

reactant: FC(F)(F)c1ccc(C2C=COC2)cc1
product: C/C(=C\C=O)c1ccc(C(F)(F)F)cc1
barrier: 66 kcal/mol
reaction energy: -4 kcal/mol

* * *

reactant: O=C(O)CC1C=COC1
product: O=C1C[C@H]2CO[C@H](C2)O1
barrier: 48 kcal/mol
reaction energy: -8 kcal/mol

reactant: O=C(O)CC1C=COC1
product: C=C(O)OC1C=CCO1
barrier: 54 kcal/mol
reaction energy: 31 kcal/mol

reactant: O=C(O)CC1C=COC1
product: O=C[C@H]1C[C@H]1CC(=O)O
barrier: 57 kcal/mol
reaction energy: 4 kcal/mol

reactant: O=C(O)CC1C=COC1
product: OC1=C[C@H]2CO[C@H](C2)O1
barrier: 67 kcal/mol
reaction energy: 11 kcal/mol

reactant: O=C(O)CC1C=COC1
product: C/C(=C\C=O)CC(=O)O
barrier: 68 kcal/mol
reaction energy: -2 kcal/mol

reactant: O=C(O)CC1C=COC1
product: CC1C=COC1.O=C=O
barrier: 80 kcal/mol
reaction energy: -4 kcal/mol

reactant: O=C(O)CC1C=COC1
product: O.O=C=CC1C=COC1
barrier: 82 kcal/mol
reaction energy: 39 kcal/mol